Computed reactions and their energies (gas phase, no zero-point energy; products apart; closed-shell steps only; from a machine-learned potential, ±0.02 eV)

{"reactant": "COc1ccc(CC(Cl)C=O)cc1", "reactions_ev": [{"product": "COc1ccc(C/C(Cl)=C\\O)cc1", "reaction_energy": 0.31, "type": "[1,3] hydrogen shift"}, {"product": "COC1=C[C@@H]2O[C@H]3[C@@H](Cl)CC2=C[C@@H]13", "reaction_energy": 3.14}]}

{"reactant": "C=CN(C)OC#CC", "reactions_ev": [{"product": "C/N=C\\CC(C)=C=O", "reaction_energy": -3.05, "type": "[3,3] sigmatropic shift"}, {"product": "C=CN(C)C(C)=C=O", "reaction_energy": -2.73, "type": "[1,3] shift of a group"}]}

{"reactant": "CC(F)N(O)CNO", "reactions_ev": [{"product": "CC(F)N(O)C=N.O", "reaction_energy": -1.3, "type": "loss of water"}, {"product": "CC(F)/N=C/NO.O", "reaction_energy": -1.35, "type": "loss of water"}]}